Calculated relative energies of isomers, kJ/mol (electronic energies, gas phase; best shapes found)

CC(=O)C1CCOC1 < CC1(C=O)CCOC1 < CC1=[O+][CH-]COCC1 < C[C@@]12CCOC[C@H]1O2
0, 17 ± 1, 266 ± 1, 276 ± 1

C/N=C/C1CSC(Cl)(Cl)P1C < C=C1C(NC)SC(Cl)(Cl)P1C < C=C(/C=N/C)P(C)C(S)(Cl)Cl < C/N=C/C(C)=P1(C)SC1(Cl)Cl
0, 22 ± 3, 80 ± 3, 131 ± 3

CC#C/C(=C/F)NC < C=C=C=C(CF)NC < C=CC1=C(NC)C1F < C=[NH+][C-](C#CC)CF
0, 28 ± 2, 35 ± 2, 85 ± 2

Cc1c[nH]cc1Cl < CC1=C(Cl)C=NC1 < C=C1CNC=C1Cl < ClC1=CN[C@@H]2C[C@H]12 < N=CC(Cl)=C1CC1
0, 49 ± 2, 92 ± 2, 139 ± 2, 197 ± 2

CCC(=N)OC=O < CC/C(=C\[O-])[NH+]=O < CC[C@@]12NO[C@@H]1O2
0, 190 ± 2, 342 ± 2

CC[C@@H]1PC[Si@H](O)S1 < CCC(=S)[SiH](O)CP < C/C=C(/S)[SiH](O)CP < CC/C(S)=[Si](\O)CP
0, 154 ± 2, 158 ± 2, 242 ± 2

CCC1C=NOC1 < C=C(/C=N\O)CC < CCC1(C)C=NO1 < C=C(/C=[NH+]/[O-])CC < CC/C(C)=C/N=O < CCC(C)=C=NO < CCC1C=[N+]([O-])C1
0, 38 ± 2, 69 ± 2, 71 ± 2, 76 ± 2, 91 ± 2, 95 ± 2

CC[C@@]1(S)C(=O)OC[C@H]1C < C=C(C)C(S)(CC)C(=O)O < C=C1CC(O)(O)C1(S)CC
0, 42 ± 3, 138 ± 3

C=C/C(N)=C/C(C)(O)F < C[C@@](O)(F)[C@@H]1CC=C1N < C=CC(N)(O)/C=C(\C)F < C/C=C(/N)[C@@H]1C[C@]1(O)F
0, 32 ± 3, 65 ± 3, 83 ± 3

CN[C@@]1(OC)SN(C)C[C@H]1F < CN[C@@]1(OC)SN(C)[C@@]1(C)F < C=C(F)C(NC)(OC)SNC
0, 4 ± 3, 42 ± 3